Easiest reactions found, calculated (gas phase, no zero-point energy; products apart, ions in contact; closed-shell steps only; from a machine-learned potential, ±0.6 kcal/mol)

product, barrier, reaction energy (kcal/mol)

C=CN(C)CB(O)O
C/C=[N+](/C)CB([O-])O	27.3	+21.1
CC1OB(O)CN1C	37.7	-6.3
C/C=[N+](/C)C=[B-](O)O	45.5	+15.7
CN1CCOB(O)C1	80.4	-3.5

---

CC(=O)/C=C/N(C)CS(C)(=O)=O
CC(=O)/C=C/N(C)C=S(C)(=O)O	65.4	+49.0
C=N/C=C/C(C)=O.C=S(C)(=O)O	98.6	+67.2

---

CN(/C=C/CF)CCc1ccccc1
C=C/C=[N+](/C)CCc1ccccc1.[F-]	44.3	+31.1